Hydrogen shift, carried by another molecule, calculated barrier and reaction energy (gas phase, electronic energies; relative to the pair in contact; products in contact; closed-shell steps only)

(barrier, reaction energy; kJ/mol)
C#CCF.[Br-] | C=C=CF.[Br-] | 235 ± 1 | 4 ± 2
CC#[O+].CC(=O)OC(=O)CC(F)(F)F | C=C=O.CC(=[OH+])OC(=O)CC(F)(F)F | 438 ± 4 | 95 ± 4
CC(=O)NCF.[Br-] | C/C(O)=N/CF.[Br-] | 205 ± 2 | 66 ± 2
CC#[O+].CF | C=C=[OH+].CF | 234 ± 2 | 140 ± 1
N#CCF.[Br-] | N=C=CF.[Br-] | 242 ± 1 | 120 ± 2
CC#[O+].FCCCl | C=C=[OH+].FCCCl | 213 ± 2 | 145 ± 2
O=C(O)CCF.[Br-] | OC(O)=CCF.[Br-] | 172 ± 2 | 61 ± 2